Lowest calculated barriers found (electronic energies, gas phase; products apart, ions in contact; closed-shell steps only)

From C=CCN/C=C/C(=C)C
  C=C(C)CC=N.C=C=C   Ea = 68.9 ± 0.6 kcal/mol   ΔE = 32.5 ± 0.6 kcal/mol
  C=C(C)[C@@H]1C=NC[C@@H]1C   Ea = 71.0 ± 0.7 kcal/mol   ΔE = -18.4 ± 0.6 kcal/mol

* * *

From C[C@@]1(O)C(=C=O)NC[C@H]1N
  CC(=O)C(N)CNC#CO   Ea = 50.1 ± 0.7 kcal/mol   ΔE = 29.8 ± 0.7 kcal/mol
  CC(=O)C(N)CNC=C=O   Ea = 54.6 ± 0.7 kcal/mol   ΔE = 3.5 ± 0.7 kcal/mol
  C/C(O)=C(\C=O)NCC=N   Ea = 60.5 ± 0.7 kcal/mol   ΔE = -7.8 ± 0.7 kcal/mol
  C=C1C(=C=O)NCC1N.O   Ea = 63.4 ± 0.7 kcal/mol   ΔE = 15.3 ± 0.7 kcal/mol  (loss of water)
  C[C@@]1(O)C2=C([O-])N[C@@H]1C[NH2+]2   Ea = 64.6 ± 0.8 kcal/mol   ΔE = 19.2 ± 0.7 kcal/mol
  C.NC1CNC(=C=O)C1=O   Ea = 88.5 ± 0.7 kcal/mol   ΔE = 4.6 ± 0.7 kcal/mol  (loss of methane)
  CNC(=C=O)C(C)(O)C=N   Ea = 102.5 ± 0.7 kcal/mol   ΔE = 9.7 ± 0.7 kcal/mol

* * *

From CNCC(S)OC
  CNCC=S.CO   Ea = 39.2 ± 0.5 kcal/mol   ΔE = 19.3 ± 0.5 kcal/mol  (loss of methanol)
  C[NH2+]C[C-](S)OC   Ea = 66.9 ± 0.5 kcal/mol   ΔE = 60.7 ± 0.5 kcal/mol  ([1,3] hydrogen shift)
  CN/C=C\S.CO   Ea = 75.5 ± 0.5 kcal/mol   ΔE = 12.2 ± 0.5 kcal/mol  (loss of methanol)
  CNCC(=S)OC.[H][H]   Ea = 79.9 ± 0.5 kcal/mol   ΔE = 18.4 ± 0.5 kcal/mol  (loss of hydrogen)
  CNC.COC=S   Ea = 93.6 ± 0.5 kcal/mol   ΔE = 12.3 ± 0.5 kcal/mol  (loss of dimethylamine)

* * *

From CCC/C=C/N
  C=C.C=CCN   Ea = 65.2 ± 0.4 kcal/mol   ΔE = 31.7 ± 0.4 kcal/mol  (loss of ethylene)
  CCCCC=N   Ea = 66.7 ± 0.4 kcal/mol   ΔE = -1.8 ± 0.4 kcal/mol  ([1,3] hydrogen shift)
  CCC/[C-]=C/[NH3+]   Ea = 72.9 ± 0.4 kcal/mol   ΔE = 68.3 ± 0.4 kcal/mol  ([1,3] hydrogen shift)

* * *

From C=CC(N)N/C=C/C1CCC1
  C=CC=N.N=CCC1CCC1   Ea = 47.8 ± 0.8 kcal/mol   ΔE = 11.1 ± 0.8 kcal/mol
  C=CC=N.N/C=C/C1CCC1   Ea = 60.4 ± 0.8 kcal/mol   ΔE = 12.5 ± 0.8 kcal/mol
  C[C@@H]1[C@@H](N)N=C[C@H]1C1CCC1   Ea = 75.5 ± 0.8 kcal/mol   ΔE = -26.2 ± 0.8 kcal/mol

* * *

From C[C@@H]1CC[C@H](N)[C@H]1CO
  C=C[C@@H](C)[C@@H](CN)CO   Ea = 85.3 ± 2.1 kcal/mol   ΔE = 21.2 ± 0.6 kcal/mol
  C=O.C[C@@H]1CC[C@H](N)C1   Ea = 93.2 ± 0.6 kcal/mol   ΔE = 20.8 ± 0.6 kcal/mol  (loss of formaldehyde)
  C[C@@H]1CC[C@H](N)[C@@]1(C)O   Ea = 94.9 ± 0.7 kcal/mol   ΔE = -4.2 ± 0.6 kcal/mol
  CC[C@@H](C)[C@@H](C=N)CO   Ea = 97.3 ± 0.6 kcal/mol   ΔE = 10.0 ± 0.6 kcal/mol
  CC(CCO)CCC=N   Ea = 98.7 ± 0.6 kcal/mol   ΔE = 13.4 ± 0.6 kcal/mol

* * *

From CNN(C)C(C)Br
  C[C]N(C)[NH2+]C.[Br-]   Ea = 63.0 ± 0.5 kcal/mol   ΔE = 42.6 ± 0.5 kcal/mol  (loss of bromide)
  C=NC(C)Br.CN   Ea = 70.3 ± 0.5 kcal/mol   ΔE = 0.3 ± 0.5 kcal/mol  (loss of methylamine)
  C=C[NH+](C)NC.[Br-]   Ea = 75.5 ± 0.5 kcal/mol   ΔE = 27.1 ± 0.5 kcal/mol  (loss of bromide)
  C=N.CNC(C)Br   Ea = 76.6 ± 0.5 kcal/mol   ΔE = -1.7 ± 0.5 kcal/mol

* * *

From C=CNC(C=C)c1cccs1
  N=CCC/C=C/c1cccs1   Ea = 33.2 ± 0.8 kcal/mol   ΔE = -11.1 ± 0.8 kcal/mol  ([3,3] sigmatropic shift)
  C/C=C/c1cccs1.C=C=N   Ea = 61.6 ± 0.8 kcal/mol   ΔE = 15.7 ± 0.8 kcal/mol
  C=CN[C@]1(C=C)[C@@H]2C=CS[C@@H]21   Ea = 67.0 ± 0.8 kcal/mol   ΔE = 20.5 ± 0.8 kcal/mol
  C=C[C@@H]1NC=C[C@@H]2C=C[C@@H]1S2   Ea = 100.6 ± 0.8 kcal/mol   ΔE = 74.7 ± 0.8 kcal/mol